Lowest calculated barriers found (electronic energies, gas phase; products apart; machine-learned potential, ±0.7 kcal/mol)

C=C1C(CC)=NC1(O)C#N
  C=C=C(CC)/N=C(/O)C#N   activation energy 35 kcal/mol; ΔE = 3 kcal/mol  (ring opening)
  C=C(C(=N)CC)C(=O)C#N   activation energy 53 kcal/mol; ΔE = -15 kcal/mol
  C=C1C(=O)N=C1CC.[C-]#[NH+]   activation energy 62 kcal/mol; ΔE = 23 kcal/mol